Calculated reaction energies (gas phase, no zero-point energy; ±3 kJ/mol)

reactant: C[C@]12C[C@H]([SH:1])C[C:2](=[C:3]=O)[C@H]1C2
product: C[C@]12C[C@H]3C[C@@:2]([CH:3]=O)([C@H]1C2)[S:1]3
bonds: broken S1–H4; formed S1–C2, C3–H4
reaction energy: 1 kJ/mol

reactant: C[C@@:1]12C[C@@H:4]1C(=[C:3]=O)C[C@@H](S)[CH2:2]2
product: C[C:1]1=[CH:2]C(S)CC([CH:3]=O)=[CH:4]C1
bonds: broken C1–C4, C2–H5; formed C3–H5
reaction energy: -37 kJ/mol

reactant: O=[C:3]=C1C[C@@H](S)C[C@:2]2([CH3:1])C[C@H:4]12
product: O=[CH:3]C1=[CH:4]C[C:2](=[CH2:1])CC(S)C1
bonds: broken C1–H5, C2–C4; formed C3–H5
reaction energy: -38 kJ/mol

reactant: O=C=C1C[C@@H](S)C[C@@:2]2([CH3:1])[C@@H]1[CH2:3]2
product: O=C=C1C[C@@H](S)C[C:2](=[CH2:1])[C@@H]1[CH3:3]
bonds: broken C1–H4, C2–C3; formed C3–H4
reaction energy: -31 kJ/mol

reactant: C[C@@]12C[C@@H]1C(=C=O)[CH2:3][C@@H:1]([SH:2])C2
product: C[C@@]1(C[CH:1]=[S:2])C[C@@H]1C(=C=O)[CH3:3]
bonds: broken C1–C3, S2–H4; formed C3–H4
reaction energy: 77 kJ/mol

reactant: C[C@:1]12C[C@H](S)CC(=C=O)[C@H:2]1[CH2:3]2
product: C[C@@H:1]1C[C@H](S)CC(=C=O)[CH:2]=[CH:3]1
bonds: broken C1–C2, C3–H4; formed C1–H4
reaction energy: -22 kJ/mol